Loss of ammonia, calculated barrier and reaction energy (electronic energies, gas phase; products apart; closed-shell steps only; ±0.6 kcal/mol)

barrier, reaction energy in kcal/mol
C[C@H]1OCO[C@]1(Br)[C@H](N)O | C[C@H]1OCO[C@]1(Br)C=O.N | 38.1 | +15.2
CS/C=N/C(C)(C)N | CS[C]N=C(C)C.N | 56.2 | +40.0
CC(N)C1(O)OCO1 | C=CC1(O)OCO1.N | 73.1 | +20.7
N[C@H]1CS[C@H](CBr)N1 | BrCC1N=CCS1.N | 52.0 | +9.4
NCCC(N)(N)O | C=CC(N)(N)O.N | 73.5 | +17.1
CCC[C@](N)(NC)[C@H](C)N | CCC/C(=N\C)C(C)N.N | 57.9 | +9.3
CC/C=C(/F)C(C)(N)F | C=C(F)/C(F)=C\CC.N | 78.0 | +22.4
CCC[C@](N)(NC)[C@H](C)N | CC/C=C(/NC)C(C)N.N | 68.8 | +12.4
NCCC(N)(N)O | N.N=C(O)CCN | 56.0 | +8.1
C[C@H]1NCC[C@]1(C)N | CC1=CCNC1C.N | 73.5 | +14.1
COC#CC(F)C(N)(N)N | COC#CC(F)C(=N)N.N | 55.6 | +8.5
CCOC(=O)SC(N)O | CCOC(=O)SC=O.N | 45.6 | +9.8